Calculated relative energies of isomers, eV (gas phase, electronic energies; best shapes found; machine-learned potential)

C=C1OC2(C)CPCP1C2 < CC1(O)CC2=CPCP1C2 < C=C1CPCP(C(=C)O)C1 < C=C1CC/C(O)=P\CPC1
0.00, 0.65 ± 0.03, 0.72 ± 0.03, 1.04 ± 0.03

CC1=CCCC1=O < C=C(C)C(C)=C=O < C=CCC(C)=C=O < C[C@@H]1C(=O)[C@H]2C[C@@H]12 < CC(=C=O)C1CC1
0.00, 1.06 ± 0.01, 1.39 ± 0.01, 1.47 ± 0.01, 1.61 ± 0.01

CCC(=O)/C=C1/CCN1 < CC/C(O)=C/C1=NCC1 < C/C=C(O)/C=C1/CCN1
0.00, 0.16 ± 0.03, 0.73 ± 0.03

CC(=O)/C=C(\O)C=O ≈ CC1=CC(=O)C(O)O1 < C/C(O)=C/C(=O)C=O < CC(=O)/C=C(/O)C=O < CC(=O)CC(=O)C=O < C/C(O)=C\C(=O)C=O < C=C1CC(=O)C(O)O1 < C=C1CC(O)(C=O)O1
0.00, 0.00, 0.01 ± 0.01, 0.20 ± 0.01, 0.23 ± 0.01, 0.39 ± 0.01, 0.49 ± 0.01, 1.18 ± 0.01